Easiest calculated reactions found for CC(=O)NO, by partner (electronic energies, gas phase; relative to separate molecules; closed-shell steps only; ±0.6 kcal/mol)

| partner | products | barrier (kcal/mol) | reaction energy (kcal/mol) |
|---|---|---|---|
| silane | CC(NO)O[SiH3] | 37.4 | -27.9 |
| 1-methoxybutadiene | C=CCC(OC)O/C(C)=N\O | 35.3 | -3.3 |
| vinyl alcohol | CC(O)(CC=O)NO | 22.9 | -10.9 |
| furan | C/C(=N/O)OC1C=COC1 | 41.5 | 11.0 |
| hydrogen sulfide | CC(O)(S)NO | 32.0 | 0.9 |
| ammonia | CC(N)(O)NO | 40.4 | -0.3 |
| acetic acid | CC(=O)OC(C)(O)NO | 12.9 | 1.8 |